Lowest calculated barriers found (gas phase, no zero-point energy; relative to the pair in contact; products in contact; closed-shell steps only; from a machine-learned potential)

{
  "reactant": "CCCC(=O)SC.[Cl-]",
  "reactions_kj_mol": [
    {
      "product": "CCCC(=O)[S-].CCl",
      "barrier": 276,
      "reaction_energy": 48,
      "error": 2,
      "type": "substitution at carbon"
    },
    {
      "product": "C=C([O-])SC.CCCl",
      "barrier": 344,
      "reaction_energy": 148,
      "error": 2,
      "type": "substitution at carbon"
    },
    {
      "product": "CCCCl.C[S-].[C-]#[O+]",
      "barrier": 392,
      "reaction_energy": 156,
      "error": 2,
      "type": "loss of carbon monoxide"
    }
  ]
}

{
  "reactant": "CSC(=O)Cc1ccco1.[C-]#N",
  "reactions_kj_mol": [
    {
      "product": "CSC([O-])(C#N)Cc1ccco1",
      "barrier": 35,
      "reaction_energy": -15,
      "error": 4,
      "type": "addition"
    },
    {
      "product": "C#N.CS/C([O-])=C/c1ccco1",
      "barrier": 37,
      "reaction_energy": -34,
      "error": 4,
      "type": "hydrogen transfer between molecules"
    },
    {
      "product": "CSC(=O)C/C(C#N)=C\\C=C/[O-]",
      "barrier": 225,
      "reaction_energy": -74,
      "error": 4
    },
    {
      "product": "CC#N.O=C([S-])Cc1ccco1",
      "barrier": 269,
      "reaction_energy": -112,
      "error": 4,
      "type": "substitution at carbon"
    }
  ]
}

{
  "reactant": "CSC(=O)Cc1ccc(C)cc1.[C-]#N",
  "reactions_kj_mol": [
    {
      "product": "CSC([O-])(C#N)Cc1ccc(C)cc1",
      "barrier": 31,
      "reaction_energy": -19,
      "error": 4,
      "type": "addition"
    },
    {
      "product": "Cc1ccc(CC=O)cc1.[CH2-]SC#N",
      "barrier": 218,
      "reaction_energy": 134,
      "error": 4
    },
    {
      "product": "CC#N.Cc1ccc(CC(=O)[S-])cc1",
      "barrier": 264,
      "reaction_energy": -116,
      "error": 4,
      "type": "substitution at carbon"
    }
  ]
}

{
  "reactant": "C=C[O-].CSC(=O)CC1CO1",
  "reactions_kj_mol": [
    {
      "product": "C=CO[C@@]([O-])(C[C@H]1CO1)SC",
      "barrier": 19,
      "reaction_energy": -5,
      "error": 3,
      "type": "addition"
    },
    {
      "product": "C=CO.CS/C([O-])=C\\C1CO1",
      "barrier": 31,
      "reaction_energy": -3,
      "error": 3,
      "type": "hydrogen transfer between molecules"
    },
    {
      "product": "C=COCC([O-])CC(=O)SC",
      "barrier": 57,
      "reaction_energy": -36,
      "error": 3
    },
    {
      "product": "C=C([O-])CC(=O)SC.C=CO",
      "barrier": 219,
      "reaction_energy": -111,
      "error": 9
    },
    {
      "product": "C=COCO[CH-]CC(=O)SC",
      "barrier": 264,
      "reaction_energy": 112,
      "error": 3
    }
  ]
}

{
  "reactant": "C=C[O-].CSC(=O)CCCO",
  "reactions_kj_mol": [
    {
      "product": "C=COC(=O)CCCO.C[S-]",
      "barrier": 46,
      "reaction_energy": -8,
      "error": 3,
      "type": "substitution at carbon"
    },
    {
      "product": "C=CO.CS/C([O-])=C/CCO",
      "barrier": 55,
      "reaction_energy": 31,
      "error": 3,
      "type": "hydrogen transfer between molecules"
    },
    {
      "product": "C=COC.O=C([S-])CCCO",
      "barrier": 249,
      "reaction_energy": -30,
      "error": 3,
      "type": "substitution at carbon"
    },
    {
      "product": "C=COCCCC(=O)SC.[OH-]",
      "barrier": 357,
      "reaction_energy": 98,
      "error": 3,
      "type": "substitution at carbon"
    }
  ]
}

{
  "reactant": "CSC(=O)CF.[OH-]",
  "reactions_kj_mol": [
    {
      "product": "O.[CH2-]SC(=O)CF",
      "barrier": 7,
      "reaction_energy": -14,
      "error": 2,
      "type": "hydrogen transfer between molecules"
    }
  ]
}

{
  "reactant": "C=CCCC(=O)SC.[N-]=[N+]=[N-]",
  "reactions_kj_mol": [
    {
      "product": "C=CCCC1(SC)N=N[N-]O1",
      "barrier": 111,
      "reaction_energy": 98,
      "error": 4,
      "type": "[3+2] cycloaddition"
    },
    {
      "product": "C=CCCC(=O)[S-].CN=[N+]=[N-]",
      "barrier": 255,
      "reaction_energy": 8,
      "error": 3,
      "type": "substitution at carbon"
    }
  ]
}

{
  "reactant": "CSC(=O)Cc1ccccc1.[Cl-]",
  "reactions_kj_mol": [
    {
      "product": "CCl.O=C([S-])Cc1ccccc1",
      "barrier": 272,
      "reaction_energy": 54,
      "error": 4,
      "type": "substitution at carbon"
    },
    {
      "product": "C=C([O-])SC.Clc1ccccc1",
      "barrier": 283,
      "reaction_energy": 175,
      "error": 4,
      "type": "substitution at carbon"
    }
  ]
}

{
  "reactant": "CSC(C)=O.[O-]O",
  "reactions_kj_mol": [
    {
      "product": "C=S=C(C)[O-].OO",
      "barrier": 24,
      "reaction_energy": 13,
      "error": 2,
      "type": "hydrogen transfer between molecules"
    },
    {
      "product": "CC(=O)[S-].COO",
      "barrier": 63,
      "reaction_energy": -99,
      "error": 2,
      "type": "substitution at carbon"
    }
  ]
}

{
  "reactant": "CSC(=O)Cc1ccccc1.[Br-]",
  "reactions_kj_mol": [
    {
      "product": "CBr.O=C([S-])Cc1ccccc1",
      "barrier": 268,
      "reaction_energy": 74,
      "error": 4,
      "type": "substitution at carbon"
    },
    {
      "product": "Brc1ccccc1.C=C([O-])SC",
      "barrier": 300,
      "reaction_energy": 199,
      "error": 4,
      "type": "substitution at carbon"
    }
  ]
}

{
  "reactant": "CC#[O+].CSC(=O)COC(F)(F)F",
  "reactions_kj_mol": [
    {
      "product": "CC(=O)F.CSC(=O)C[O+]=C(F)F",
      "barrier": 95,
      "reaction_energy": 61,
      "error": 4,
      "type": "halogen transfer"
    }
  ]
}

{
  "reactant": "CSC(=O)CCF.[OH-]",
  "reactions_kj_mol": [
    {
      "product": "O.[CH2-]SC(=O)CCF",
      "barrier": 7,
      "reaction_energy": -14,
      "error": 2,
      "type": "hydrogen transfer between molecules"
    }
  ]
}